Calculated reactions, lowest barriers found (gas phase, electronic energies; reactants and products apart)

reaction, barrier, reaction energy (kcal/mol)
C=C(S)CC.F[C@H]1[C@H]2O[C]N12 -> CCC(=S)C[C@H]1O[C@@H]2[C@H](F)N12 | 5.0 ± 0.8 | -70.9 ± 0.8
C=NC(O)(S)C(C)C -> C=[NH+]C(O)([S-])C(C)C | 27.8 ± 0.6 | +16.2 ± 0.6
C=NC(O)(S)C(C)C -> C=NC(=S)C(C)C.O | 40.0 ± 0.6 | +7.7 ± 0.6
C=NC(O)(S)C(C)C -> C=NC(=O)C(C)C.S | 43.0 ± 0.6 | +4.4 ± 0.6
C=NC(O)(S)C(C)C -> CC(C)/C(O)=N/CS | 44.4 ± 0.6 | -11.8 ± 0.6
C=NC(O)(S)C(C)C -> C/N=C(\O)S.C=CC | 56.4 ± 0.6 | +18.1 ± 0.6
C=NC(O)(S)C(C)C -> CC(C)C1(O)SN1C | 66.0 ± 2.1 | +11.4 ± 0.6